ClCc1ccco1 with 6 partners: lowest calculated barriers found (electronic energies, gas phase; relative to separate molecules; machine-learned potential, ±0.03 eV)

barrier and reaction energy in eV
hydrogen chloride → ClCC1(Cl)C=CCO1   1.26   -0.08
acetic acid → CC(=O)OC1(CCl)CC=CO1   1.54   -0.02
dimethylborane → CB(C)[C@@H]1C=CO[C@H]1CCl   0.56   -0.73
nitrone → CN1C[C@@H]2C=CO[C@]2(CCl)O1   0.87   -1.00
1-methoxybutadiene → CO/C=C\[C@@H]1C[C@@H]2C=C[C@@]1(CCl)O2   1.05   -0.50
phosphine → PC1(CCl)C=CCO1   1.84   -0.13